Calculated reactions (electronic energies, gas phase; relative to separate molecules; closed-shell steps only; machine-learned potential)

C1N=C2N[O:3][C:2]12[NH2:1]>>C1N=C(N[OH:3])[C:2]1=[NH:1]
broken N1-H4, C2-O3; formed O3-H4
Ea = 6.0 ± 0.5 kcal/mol

N[C:1]12CN=[C:2]1[NH:3][O:4]2>>N[C:1](CN=[C:2]=[NH:3])=[O:4]
broken C1-C2, N3-O4
Ea = 14.1 ± 2.1 kcal/mol

N[C:1]12ONC1=N[CH2:2]2>>N[C:1]1=C(N=[CH2:2])NO1
broken C1-C2
Ea = 17.9 ± 0.5 kcal/mol

* * *

CCC[C@@H](N)[C@@:1]1([OH:2])N(C)[O:3]1>>CCCC(N)[C:1](N(C)[OH:3])=[O:2]
broken C1-O3, O2-H4; formed O3-H4
Ea = 44.3 ± 0.7 kcal/mol

CCC[C@@H](N)[C@]1(O)[O:1][N:2]1[CH3:3]>>CCCC(N)C(O)([OH:1])[N:2]=[CH2:3]
broken O1-N2, C3-H4; formed O1-H4
Ea = 49.9 ± 0.7 kcal/mol

CCC[C@@H:1](N)[C@:2]1([OH:3])ON1C>>CCC[CH2:1]N.CN1O[C:2]1=[O:3]
broken C1-C2, O3-H4; formed C1-H4
Ea = 89.6 ± 0.7 kcal/mol

* * *

OC(Cl)[CH:2]=[CH2:1].OCOC[SH:3]>>OCOC[S:3][CH2:1][CH2:2]C(O)Cl
broken S3-H4; formed C1-S3, C2-H4
Ea = 49.9 ± 0.7 kcal/mol

OC(Cl)[CH:2]=[CH2:1].SCOC[OH:3]>>OC(Cl)[CH2:2][CH2:1][O:3]COCS
broken O3-H4; formed C1-O3, C2-H4
Ea = 53.6 ± 0.7 kcal/mol

OC(Cl)[CH:2]=[CH2:1].OC[O:3][CH2:4]S>>OC[O:3][C@@H:2]([C@@H](O)Cl)[CH2:1][CH2:4]S
broken O3-C4; formed C1-C4, C2-O3
Ea = 82.2 ± 0.7 kcal/mol